Calculated relative energies of isomers, kcal/mol (gas phase, no zero-point energy; best shapes found; machine-learned potential)

C=CC([SiH3])=C=O < O=C1CC=C1[SiH3] < O=C=C=CC[SiH3] < C=CC(=[SiH2])C=O < C/C=C(\[SiH2-])C#[O+]
0.0, 8.1 ± 0.4, 21.1 ± 0.4, 21.9 ± 0.4, 41.1 ± 2.0

---

C[C@@H]1C=C(N)C(=O)[C@](C)(O)C1 < C[C@@H]1C[C@@]2(N)C[C@@](O)(C1)C2=O < C[C@@H]1C=C(N)[C@]2(O)O[C@]2(C)C1 < CC(=O)CC(C)CC(N)=C=O < C[C@H]1C[C@@](C)(O)[C@]2(O)C(=N)[C@H]12
0.0, 18.7 ± 0.8, 24.9 ± 0.8, 29.5 ± 0.8, 41.0 ± 0.8